Easiest calculated reactions found for O=C(O)CC1=CCC1, by partner (gas phase, electronic energies; relative to separate molecules; from a machine-learned potential)

| partner | products | barrier (kJ/mol) | reaction energy (kJ/mol) |
|---|---|---|---|
| methylborane | C[BH-]1OC(=[OH+])CC12CCC2 | -22 ± 3 | -180 ± 3 |
| formonitrile oxide | O=C(O)C[C@]12CC[C@H]1C=NO2 | 48 ± 3 | -223 ± 3 |
| pyridine | O=C(O)C[C@]12CC[C@H]1[C@H]1C=C[C@@H]2C=N1 | 116 ± 4 | -44 ± 4 |
| hydrogen fluoride | OC(O)(F)CC1=CCC1 | 138 ± 3 | -4 ± 3 |
| phenol | O=C(O)C[C@]12CC[C@H]1[C@@H]1C=C[C@H]2C=C1O | 146 ± 3 | -21 ± 3 |
| methyl vinyl ether | CO[C@H](C)[C@@H]1CC=C1CC(=O)O | 154 ± 2 | -103 ± 2 |
| silane | OC(CC1=CCC1)O[SiH3] | 155 ± 3 | -99 ± 3 |
| furan | O=C(O)CC1=CC[C@H]1[C@H]1CC=CO1 | 159 ± 2 | -41 ± 2 |
| hydroxylamine | NOC(O)(O)CC1=CCC1 | 163 ± 3 | -15 ± 3 |
| methanethiol | CSC1(CC(=O)O)CCC1 | 177 ± 3 | -114 ± 3 |